Isomers, calculated energies in kcal/mol (gas phase, no zero-point energy; best shapes found)

isomer,energy
C/C(=N/C(C)C(=O)F)B(N)S,0.0
CC1=N[C@H](C)[C@@](F)(S)ONB1,80.1 ± 0.8
C=C1BNO[C@](F)(S)[C@@H](C)N1,80.3 ± 0.8
C/C(BNO)=N/C(C)C(F)=S,88.5 ± 0.8
C/C=N\C(C)BNOC(F)=S,89.9 ± 0.8

---

isomer,energy
CCC(=S)/C=C(/CC)CBr,0.0
CCC(S)=C=C(CC)CBr,13.6 ± 0.7
CCC1=C(C(CC)CBr)S1,26.2 ± 0.7

---

isomer,energy
CC1=NC(=C=N)C1,0.0
C=C(C)N=C=C=N,10.8 ± 0.5
CC1=NC(C=N)=C1,16.8 ± 0.5
CC1C=C(C#[NH+])[N-]1,55.7 ± 2.1

---

isomer,energy
CC[C@@H](O)[C@](C)(O)OC=N,0.0
CC[C@H]1ONCO[C@@]1(C)O,37.0 ± 0.7
CCC(ONCO)C(C)=O,42.4 ± 0.7

---

isomer,energy
C=C1NCNC1(C)Cl,0.0
CC(=N)/C(C)=N/CCl,2.6 ± 0.6
C=NC(C)(Cl)C(C)=N,4.7 ± 0.6

---

isomer,energy
O/C=C\CC(C=S)CO,0.0
O/C=C/CC(C=S)CO,4.6 ± 0.6
C=CC(O)S/C=C/CO,7.8 ± 0.6
C[C@H]1O[C@@H]1S/C=C/CO,17.1 ± 0.6